Isomers by computed energy, eV (gas phase, electronic energies; best shapes found; from a machine-learned potential, ±0.03 eV)

C=C(C)CC(=N)N  0.00
CC(C)(C)N=C=N  0.09
CC1(C)CC(N)=N1  0.26
C=C(N)N=C(C)C  0.33
CC1(C)C=C(N)N1  0.90

---

C=C(OC)C(F)NC=S  0.00
COC1=C(F)NCSC1  0.14
C=N/C(F)=C(\CS)OC  0.69
C=C(OC)/C(F)=[NH+]\C[S-]  1.84

---

C=C1C[C@@H](NN)[C@](S)(C=O)O1  0.00
C=CC[C@@H](N=N)[C@](O)(S)C=O  0.31
C#CC[C@@H](NN)[C@](O)(S)C=O  1.06
NN[C@@H]1C=C=C[C@H](O)[C@@]1(O)S  1.73

---

CN1N=CSC1Cl  0.00
C=NC(Cl)SC=N  0.31
C/N=C/S/C=N\Cl  0.88
CC(Cl)/N=N\C=S  1.25
C[N+]1=C(Cl)SC[N-]1  1.34
CN1N[C]SC1Cl  1.45
[C-]#[N+]N(C)C(S)Cl  1.72

---

CO[C@@]1(C)CCC[Si@H](O)[C@@H]1Cl  0.00
CO[C@@]1(C)CCC[SiH2][C@@]1(O)Cl  1.87
COC(C)(CCC[SiH3])C(=O)Cl  2.18

---

CCC(C)CSC(=O)OC  0.00
CCC(CS)CC(=O)OC  0.06
CC[C@@H]1CS[C@@](O)(OC)C1  0.46
CO[C@@]1(O)CC[C@H](CS)C1  0.52
CCC(COC)CC(=O)S  0.67

---

NC1CS[SiH2]CC1=S  0.00
NC1CS[SiH2]C=C1S  0.19
C=C(N)/C(S)=C\[SiH2]S  0.63
S[C@@]12C[SiH2]SC[C@@H]1N2  0.86
CS[SiH2]/C=C(/S)C=N  0.86
N=CCS[SiH2]/C=C/S  0.97
NC(C=S)/C(S)=C\[SiH3]  2.00

---

C=C(Cl)C(=N)N  0.00
CC1(Cl)N=C1N  0.78
CC1=NC1(N)Cl  1.02
CC1(Cl)NC1=N  1.15

---

CC(C)C(=N)/N=C\CO  0.00
CC(C)C1=NCCON1  1.10
C=C/N=C(\NO)C(C)C  1.58

---

C/C=C1/OC(C)OP1Br  0.00
C/C=C1/OCCOP1Br  0.51
C=COP(Br)C(=O)CC  0.63
C=CO/C(=C/C)P(O)Br  0.84
C=COP(Br)/C(O)=C\C  0.91
CC#CP(Br)OCCO  1.32
C=C/C(OCCO)=P/Br  1.86